Lowest calculated barriers found (gas phase, electronic energies; relative to the pair in contact; products in contact; ±2 kJ/mol)

reaction, barrier, reaction energy (kJ/mol)
CC(S)Br.C[C+](C)C -> CC[C+](C)C.SCBr | 207 | +23